Calculated reactions, lowest barriers found (gas phase, electronic energies; products apart, ions in contact; closed-shell steps only; from a machine-learned potential)

reaction, reaction energy, barrier (kcal/mol)
C=CC(C)(N)NC(C)=O >> C=CC(C)=N.CC(=N)O  23.2 ± 0.6  33.1 ± 0.6
C=CC(C)(N)NC(C)=O >> C=CC(C)(N)/N=C(\C)O  15.8 ± 0.6  50.7 ± 0.6
C=CC(C)(N)NC(C)=O >> C=CC(=C)N.CC(N)=O  15.7 ± 0.6  51.8 ± 0.6
C=CC(C)(N)NC(C)=O >> C=CC(C)(N)/N=C(/C)O  9.9 ± 0.6  52.8 ± 0.6
C=CC(C)(N)NC(C)=O >> C=CC(C)(N)NC(=C)O  26.8 ± 0.6  71.5 ± 0.6
CC(=O)[C@](O)(Cl)[C@H](C)SN >> CC(=O)C(=O)C(C)SN.Cl  13.1 ± 0.7  34.9 ± 0.7
CC(=O)[C@](O)(Cl)[C@H](C)SN >> C[C@@H]1SN[C@@](C)(O)[C@]1(O)Cl  -0.4 ± 0.7  36.3 ± 0.7
CC(=O)[C@](O)(Cl)[C@H](C)SN >> CC(=O)/C(O)=C(\C)SN.Cl  15.4 ± 0.7  44.6 ± 0.7
CC(=O)[C@](O)(Cl)[C@H](C)SN >> CC(=O)[C@](C)(O)[C@@H](Cl)SN  4.1 ± 0.7  69.4 ± 0.7
CC(=O)[C@](O)(Cl)[C@H](C)SN >> C=C(O)[C@](O)(Cl)[C@H](C)SN  15.1 ± 0.7  74.5 ± 0.7
CC(=O)[C@](O)(Cl)[C@H](C)SN >> CC(=O)/C(Cl)=C(/C)SN.O  18.3 ± 0.7  84.6 ± 0.7
CC(=O)[C@](O)(Cl)[C@H](C)SN >> CC(SN)C(=O)Cl.CC=O  14.5 ± 0.7  94.2 ± 0.7
CNCN(CBr)C(C)=O >> C=NC(C)=O.C=[NH+]C.[Br-]  24.0 ± 0.7  41.8 ± 0.7
CNCN(CBr)C(C)=O >> CN1CN(CBr)C1(C)O  21.5 ± 0.6  61.7 ± 0.6
CNCN(CBr)C(C)=O >> C=C(O)N(CBr)CNC  24.9 ± 0.6  70.5 ± 0.6
CNCN(CBr)C(C)=O >> CC1(O)CNCN1CBr  4.0 ± 0.6  87.7 ± 0.6
CCC(CN)C(C)(C)O >> CC(C)=O.CCCCN  11.5 ± 0.6  89.3 ± 0.6
CCC(CN)C(C)(C)O >> C.CCC(CN)C(C)=O  7.6 ± 0.6  89.9 ± 0.6
CCC(CN)C(C)(C)O >> C=N.CCCC(C)(C)O  23.0 ± 0.6  107.7 ± 0.6
CCC1NCCN=C1C >> C=C.CC1=CNCCN1  29.2 ± 0.6  62.7 ± 0.6
CCC1NCCN=C1C >> C=C1NCCNC1CC  6.5 ± 0.6  66.6 ± 0.6
CCC1NCCN=C1C >> C=N[C@H](C)[C@@H](CC)N=C  22.3 ± 0.6  77.9 ± 0.6
CCC1NCCN=C1C >> C=N[C@H](C)[C@H](CC)N=C  20.0 ± 0.6  83.0 ± 0.7
CCC1NCCN=C1C >> CC[C@H]1N2CCN[C@]12C  15.6 ± 0.6  92.2 ± 0.6
NNC(N)N=C=O >> NN/C=N/C(N)=O  -16.6 ± 0.5  32.5 ± 0.5
NNC(N)N=C=O >> N.N/N=C/N=C=O  8.7 ± 0.5  56.4 ± 0.5
C=C1[C@H](F)[C@H]1CC >> C=C(/C=C/C)CF  -24.0 ± 0.5  51.8 ± 0.5
C=C1[C@H](F)[C@H]1CC >> C=C(F)/C=C/CC  -26.5 ± 0.5  60.8 ± 0.5
C=C1[C@H](F)[C@H]1CC >> C=C.CC1=CC1F  28.2 ± 0.5  63.9 ± 0.5
C=C1[C@H](F)[C@H]1CC >> C=C1C=C1CC.F  22.1 ± 0.5  71.1 ± 0.5
C=C1CN2C(=O)C2C1=O >> C=C1CN=C2OC2C1=O  29.4 ± 0.6  41.9 ± 2.1
C=C1CN2C(=O)C2C1=O >> C=C1CNC(=C=O)C1=O  -10.4 ± 0.6  55.9 ± 0.6
C=C1CN2C(=O)C2C1=O >> C=C1COC2=NC2C1=O  27.4 ± 0.6  58.1 ± 0.7
C=C1CN2C(=O)C2C1=O >> C=C1CN(C=C=O)[C]O1  29.7 ± 0.6  87.6 ± 2.1